Calculated relative energies of isomers, kJ/mol (gas phase, electronic energies; best shapes found; from a machine-learned potential)

CC/C=C\C(=O)F  0
C[C@H]1C[C@H]1C(=O)F  17 ± 2
CC1C=C(F)OC1  73 ± 2

CC(O)(O)CCC(=O)[O-]  0
CC([O-])(O)CCC(=O)O  69 ± 2
CC(O)(O)[CH-]CC(=O)O  241 ± 2

COCC(=O)S  0
COCC(O)=S  14 ± 2
CO/C=C(\O)S  63 ± 2
CSC1(O)CO1  70 ± 2
C=C(O)SOC  94 ± 2

C/C=C(\C)C(C)(C)Br  0
C[C@H]1C(C)(C)[C@]1(C)Br  39 ± 2
CC1(C)C(Br)C1(C)C  40 ± 2

FC1(Cl)CCNCC1  0
FC1(CCl)CCNC1  29 ± 2
FCC1(Cl)CCNC1  38 ± 2
FC[C@H]1CNC[C@H]1Cl  52 ± 2
C=NCCC(Cl)CF  91 ± 2

OC(F)(CS)N/N=C/S  0
OC(F)(CS)/N=N/CS  26 ± 3
OC(F)(CS)NN1CS1  83 ± 3
OC(F)(CS)/N=[NH+]/C[S-]  119 ± 3

C=CCC(=O)OC  0
COC1C=CCO1  79 ± 1
CO[C@]12C[C@H]1CO2  215 ± 1
COC1=CC1CO  271 ± 1

CS/C([O-])=C/S(C)=O  0
CS(=O)/C=C(\O)C[S-]  3 ± 2
[CH2-][S+](O)/C=C(\[O-])SC  110 ± 2
CS/C([O-])=[C-]/[S+](C)O  180 ± 2

CC/C(S)=C/CPC  0
CCC(=S)CCPC  2 ± 2
CC/C(S)=C\CPC  10 ± 2
C/C=C(\S)CCPC  12 ± 2

O=C(O)/C=C\C(O)F  0
OC1(O)C=CC(F)O1  27 ± 2
O=C(O)C[C@H]1O[C@@H]1F  56 ± 2
OC(O)=C/C=C(\O)F  83 ± 2
OC(O)=C[C@H]1O[C@@H]1F  136 ± 2
OC(O)=C=CC(O)F  173 ± 2